Loss of carbon dioxide, calculated (electronic energies, gas phase; products apart; closed-shell steps only)

(barrier, reaction energy; eV)
CN1CCC1(C)C(=O)O | CC1CCN1C.O=C=O | 3.09 ± 0.03 | -0.21 ± 0.03
COC(O)(CCC(=O)O)C(C)(C)C | CCC(O)(OC)C(C)(C)C.O=C=O | 3.30 ± 0.02 | -0.20 ± 0.02
O=C(O)CC1CCO1 | CC1CCO1.O=C=O | 3.30 ± 0.01 | -0.23 ± 0.01
O=C(O)CC1C[NH+]1[B-](F)(F)F | CC1C[NH+]1[B-](F)(F)F.O=C=O | 3.33 ± 0.03 | -0.34 ± 0.03
COC(O)(CC(=O)O)SC | COC(C)(O)SC.O=C=O | 3.36 ± 0.03 | -0.13 ± 0.03
O=C(O)C1CCO1 | C1COC1.O=C=O | 3.51 ± 0.01 | -0.13 ± 0.01